Addition, calculated (electronic energies, gas phase; relative to separate molecules; closed-shell steps only; ±0.8 kcal/mol)

barrier, reaction energy in kcal/mol
C=CC(P)CBr.O/C=C\C(F)=S | O=C[C@@H](CC[C@@H](P)CBr)C(F)=S | 41 | -17
C=C(C)/C=C/N.FPC1CC1 | CC(C)=C[C@@H](N)[C@H]1C[C@H]1PF | 53 | -18
NCC=C1CC1.O=CCC(=O)O | N/C=C/C1(C(O)CC(=O)O)CC1 | 29 | -37
C=CC(P)CBr.O/C=C\C(F)=S | O/C=C\C(F)SC/C=C(\P)CBr | 35 | -7
C=C(O)BOC.CC(=N)CPS | C=C(BOC)OC(C)(N)CPS | 38 | -5
C=C(C)/C=C/N.FPC1CC1 | C=C(C)C[C@@H](N)[C@H]1C[C@H]1PF | 82 | -17
CC(C)=NC=O.OPCCS | CC(C)=NC(O)SCCPO | 31 | -6
C=C1CN=C1C.N=CCC(O)=S | CC1=NCC1CN/C=C\C(O)=S | 31 | -26
C/C(N)=C(\S)Br.CC/C=N/CN | CC[C@@H](NCN)[C@@](S)(Br)C(C)=N | 28 | -12
CN(C)CC=O.N/C(O)=C1\NO1 | CN(C)C[C@@H](O)[C@@]1(C(=N)O)NO1 | 13 | -49
CC#CN=C=O.O=C1SNC1=S | C=C=C(N=C=O)SC1NSC1=O | 24 | -14
CC(N)(F)C=N.N#CC(O)ON | C[C@@](N)(F)[C@@H](N)O[C@H](C#N)ON | 31 | -18
O=c1onns1.OCC(O)CS | OC[C@@H](CS)O[C@]1(O)ON=NS1 | 43 | 4
COCC=O.NC(F)(Cl)CO | COC[C@@H](O)N[C@](F)(Cl)CO | 33 | -17
COC1OC1=S.NCN/N=C/Cl | CO[C@@H]1O[C@H]1S[C@@H](Cl)/N=N/CN | 25 | -15